Reactions found by calculation (electronic energies, gas phase; products apart, ions in contact; ±0.02 eV)

COC[CH:1]([Cl:2])[NH:3]N → COC/[CH:1]=[N:3]/N.[ClH:2] (loss of hydrogen chloride): broken C1–Cl2, N3–H4; formed Cl2–H4; Ea = 1.04 eV; energy change 0.54 eV

COC[CH:1](NN)[Cl:2] → COC/[CH:1]=[NH+]\N.[Cl-:2] (dissociation): broken C1–Cl2; Ea = 1.07 eV; energy change 1.03 eV

COC[CH:1]([Cl:2])[NH:3]N → COC/[CH:1]=[N:3]\N.[ClH:2] (loss of hydrogen chloride): broken C1–Cl2, N3–H4; formed Cl2–H4; Ea = 1.08 eV; energy change 0.53 eV

CO[CH2:1][CH:2](NN)[Cl:3] → CO/[CH:1]=[CH:2]/NN.[ClH:3] (loss of hydrogen chloride): broken C1–H4, C2–Cl3; formed Cl3–H4; Ea = 1.46 eV; energy change 0.94 eV

COC[CH:1](N[NH2:3])[Cl:2] → COC/[CH:1]=[NH+]\[NH-:3].[ClH:2] (loss of hydrogen chloride): broken C1–Cl2, N3–H4; formed Cl2–H4; Ea = 2.68 eV; energy change 1.47 eV